Calculated relative energies of isomers, kcal/mol (gas phase, electronic energies; best shapes found; ±0.6 kcal/mol)

isomer,energy
CC1=NNC(C)(Cl)C=C1,0.0
CC1=NNC(C)C(Cl)=C1,7.8
CC1=CC(Cl)=C(C)NN1,16.9
C/C=N/N=C(C)\C=C\Cl,21.9
CC1=C[C@]2(Cl)C[C@@H]2NN1,32.1
C/C=C(Cl)\C=C(\C)N=N,34.8
C=C/C(Cl)=C\C(C)N=N,35.4
CC1=CC(Cl)=C(C)[NH2+][N-]1,37.6

---

isomer,energy
OB(O)/C=C/NC1=CCC=C1,0.0
C=C[C@H]1C=C[C@@H](B(O)O)C=N1,9.5
C#C[C@H]1CC[C@@H](B(O)O)C=N1,25.5
C#CC(C=C)N/C=C/B(O)O,42.1

---

isomer,energy
COCC1=C(Br)CCC(C)C1,0.0
C#CC(Br)(COC)CC(C)C,39.0
COCC12CC(C)(C)C[C-]1[Br+]2,70.1

---

isomer,energy
COC/C=C/NC1CCOC1=O,0.0
C=CC(/N=C/CCOC)C(=O)O,6.2
C=CC(N/C=C/COC)C(=O)O,9.6

---

isomer,energy
C#CCC(C=N)C/C=C/C(C)=O,0.0
C#CCC(C=N)C/C=C\C(C)=O,1.3
C#CC/C=C\NC(C=C)C(C)=O,10.4

---

isomer,energy
N=C1SC(=S)C1=S,0.0
S=C=C1SNC1=S,21.1
S=C=C1S2=NC12S,26.7
c1s[nH+][c-]ssc#1,58.8

---

isomer,energy
C=C1COC(C)(F)O1,0.0
C=C(F)OC(=C)CO,30.8
C=C(F)OC1(C)CO1,36.6

---

isomer,energy
C/N=C1/CCC(O)C1,0.0
CNC1=CCC(O)C1,1.1
C/N=C(\C)CCC=O,4.8
C=C(CCC=O)NC,7.6
CC/C(CC=O)=N/C,8.3

---

isomer,energy
C[C@H]1C(C)(C)C[C@]1(C)F,0.0
C=C(F)C(C)C(C)(C)C,3.0
CC(C)(C)[C@]1(C)C[C@@H]1F,14.6

---

isomer,energy
C=C[C@H]1CCO[C@@H](N)[C@@H]1C,0.0
C=CC(CC)CCOC=N,12.7
C=C[C@@H](CCO)[C@@H](C)C=N,16.2
C=CC(C=C)[C@@H](C)[C@H](N)O,16.5